Computed reactions and barriers (gas phase, no zero-point energy; products apart; machine-learned potential)

[O-][N+:3]([CH:2]1CCC[CH2:1]1)=[O:4] → C1C[CH:1]=[CH:2]C1.O=[N:3][OH:4] (fragmentation): broken C1–H5, C2–N3; formed O4–H5; ΔE +82 ± 2 kJ/mol, activation energy 198 ± 2 kJ/mol

[O-][N+:2]([CH:1]1CCCC1)=[O:3] → O=[N:2][O:3][CH:1]1CCCC1 ([1,2] shift of a group): broken C1–N2; formed C1–O3; ΔE +12 ± 2 kJ/mol, activation energy 255 ± 2 kJ/mol

O=[N+]([CH:1]1CCCC1)[O-:2] → [O-][N+](=[C:1]1CCCC1)[OH:2] ([1,3] hydrogen shift): broken C1–H3; formed O2–H3; ΔE +44 ± 2 kJ/mol, activation energy 284 ± 2 kJ/mol

O=[N+]([CH:2]1CCC[CH2:1]1)[O-:3] → [O-][N+]1=[CH:2]CCC[CH2:1][O:3]1 ([1,3] shift of a group): broken C1–C2; formed C1–O3; ΔE +102 ± 2 kJ/mol, activation energy 382 ± 9 kJ/mol

---

C[SiH2]C1=C[CH2:2][S:1][C]1 → C[SiH2]C(=C=[S:1])C=[CH2:2] (ring opening): broken S1–C2; ΔE -99 ± 2 kJ/mol, activation energy 73 ± 2 kJ/mol

C[SiH2]C1=[CH:2][CH2:1]S[C]1 → C[SiH2]C1=[C-][S+]=[CH:1][CH2:2]1 ([1,2] hydrogen shift): broken C1–H3; formed C2–H3; ΔE +85 ± 2 kJ/mol, activation energy 141 ± 2 kJ/mol

C[SiH2]C1=C[CH2:2][S:1][C]1 → C[SiH2]c1[c-][sH+:1][cH:2]c1 ([1,2] hydrogen shift): broken C2–H3; formed S1–H3; ΔE +109 ± 2 kJ/mol, activation energy 179 ± 2 kJ/mol

---

CN[C:1]([C@H]([C@@]1(C)CC1=O)[OH:3])=[O:2] → CN[C@@:1]1([OH:2])[C@H]([C@@]2(C)CC2=O)[O:3]1 (rearrangement): broken O3–H4; formed C1–O3, O2–H4; ΔE +141 ± 3 kJ/mol, activation energy 204 ± 3 kJ/mol

---

O=[C:1]1CSC[O:2][C:3]1=O → O=[C:1]1CSC[O:2]1.[O+]#[C-:3] (loss of carbon monoxide): broken C1–C3, O2–C3; formed C1–O2; ΔE -22 ± 2 kJ/mol, activation energy 179 ± 2 kJ/mol

O=C1O[CH2:4][S:3][CH2:2]C1=[O:1] → O=C(O[CH:4]=[S:3])C([OH:1])=[CH2:2] (rearrangement): broken C2–S3, C4–H5; formed O1–H5; ΔE +25 ± 2 kJ/mol, activation energy 255 ± 2 kJ/mol

O=C1OCS[CH2:2]C1=[O:1] → O=C1OCS[CH:2]=C1[OH:1] ([1,3] hydrogen shift): broken C2–H3; formed O1–H3; ΔE -23 ± 2 kJ/mol, activation energy 273 ± 2 kJ/mol

O=[C:1]1CS[CH2:2][O:3][C:4]1=O → O=[CH:1]CS[CH:2]=[O:3].[O+]#[C-:4] (loss of carbon monoxide): broken C1–C4, C2–H5, O3–C4; formed C1–H5; ΔE +24 ± 2 kJ/mol, activation energy 274 ± 2 kJ/mol